[1,4] hydrogen shift, calculated (electronic energies, gas phase; closed-shell steps only; from a machine-learned potential)

(barrier, reaction energy; kJ/mol)
CC#CC(=C=C=NC)CC>>C=N[C]/C=C(/C#CC)CC  226 ± 3  21 ± 3
C=N/C([SiH3])=C/O>>C/N=C(\[SiH2-])C=[OH+]  218 ± 2  138 ± 9
C=C1C(N)=CSC1O>>CC1=C([NH-])C=[S+]C1O  275 ± 3  169 ± 9
CC#CN(C)S>>CC=C=[N+](C)[S-]  172 ± 2  2 ± 2
C=CC(=S)C(=O)Cl>>C=C=C([S-])C(=[OH+])Cl  261 ± 9  237 ± 9
C[C@H]1C[C@H]1[CH+]CN>>CC1C/C1=C/C[NH3+]  89 ± 2  -40 ± 2
CN/C=C(\CN)N(C)N>>C=[NH+][CH-]C(CN)N(C)N  387 ± 9  122 ± 3
CS(=O)C(=O)CC(=O)Br>>C[S+](O)C(=O)/C=C(\[O-])Br  99 ± 3  -5 ± 3
CNC#C/N=C(/C=O)CO>>CN[C]/C=N/C(C=O)=C/O  165 ± 3  -3 ± 3
C=C(C)N(S)OCC(Br)CF>>CC(C)=[N+]([S-])OCC(Br)CF  121 ± 3  -33 ± 3
CN(O)C1=CSC1>>C[N+]([O-])=C1CSC1  136 ± 2  -21 ± 2
CCCN=C=C=NSC=N>>CC/C=N\[C]/C=N\SC=N  174 ± 3  0 ± 3